Loss of ethanol, calculated reaction energy (electronic energies, gas phase; products apart; closed-shell steps only; from a machine-learned potential, ±0.6 kcal/mol)

(reaction energy; kcal/mol)
CCOC(N)(CC)CBr → CCC(=N)CBr.CCO: 15.8
CCO/C(C)=C(\S)CC → C=C=C(S)CC.CCO: 32.4
CCO/C(CC)=N/CN → CC=C=NCN.CCO: 35.7
CCO/C(S)=C(/C)CNC → CCO.CNCC(C)=C=S: 18.2